Calculated reactions, lowest barriers found (gas phase, no zero-point energy; products apart; closed-shell steps only)

reaction, barrier, reaction energy (kcal/mol)
C/C(=C/CN)C(C)P >> C[C@@H]1P[C@@]1(C)CCN  58.6 ± 2.1  -4.1 ± 0.6
C/C(=C/CN)C(C)P >> C=C/C(C)=C(/C)P.N  63.2 ± 0.6  10.3 ± 0.6
C/C(=C/CN)C(C)P >> C/C(=[C-]/C[NH3+])C(C)P  70.9 ± 0.6  68.3 ± 0.6
C/C(=C/CN)C(C)P >> C=CC(=C)C(C)P.N  77.1 ± 0.6  12.2 ± 0.6
C/C(=C/CN)C(C)P >> C[C@@H]([C@H](C)P)[C@@H]1CN1  84.5 ± 0.6  11.6 ± 0.6
C=CC(CC)C(Cl)=C=O >> CC[C@@H]1[C@@H]2CC(=O)[C@]12Cl  21.2 ± 0.7  -2.7 ± 0.6
C=CC(CC)C(Cl)=C=O >> C=C.C=C/C=C(/Cl)C=O  59.9 ± 0.7  16.0 ± 0.6
CC(C)[C@@H]1C[C@]1(N)O >> CC(C)C1CC1=O.N  44.3 ± 0.6  21.9 ± 0.6
CC(C)[C@@H]1C[C@]1(N)O >> CC(C)C(C)C(N)=O  45.1 ± 0.6  -35.1 ± 0.6
CC(C)[C@@H]1C[C@]1(N)O >> CC(C)CCC(=N)O  59.3 ± 2.1  -23.4 ± 0.6
CC(C)[C@@H]1C[C@]1(N)O >> CC(C)C1CC1=N.O  65.1 ± 0.6  23.4 ± 0.6
CN(N)C1(CN)CO1 >> CN(N)C(C=O)CN  35.8 ± 0.6  -17.1 ± 0.6
CN(N)C1(CN)CO1 >> CN(N)/C(=C/N)CO  42.1 ± 0.6  -9.7 ± 0.6
CN(N)C1(CN)CO1 >> C[NH+](N)C1(CN)[CH-]O1  68.3 ± 0.6  54.3 ± 0.6
CN(N)C1(CN)CO1 >> C=NC1(CN)CO1.N  71.7 ± 0.6  -10.6 ± 0.6
CN(N)C1(CN)CO1 >> CN(N)/C(=C/O)CN  72.5 ± 0.6  -11.6 ± 0.6
CN(N)C1(CN)CO1 >> CN(N)C1(CN)[CH-][OH+]1  73.6 ± 0.6  60.9 ± 0.6
CN(N)C1(CN)CO1 >> C=N.C[NH+](N)[C-]1CO1  77.0 ± 0.6  75.8 ± 0.6
CN(CP)OC1=CCO1 >> C/N=C/P.O=C1CCO1  18.6 ± 0.7  -54.2 ± 0.6
CN(CP)OC1=CCO1 >> C/N=C\P.O=C1CCO1  19.8 ± 0.6  -53.2 ± 0.6
CN(CP)OC1=CCO1 >> CN(CP)C1COC1=O  19.9 ± 2.1  -65.8 ± 0.6
CN(CP)OC1=CCO1 >> C=CC(=O)ON(C)CP  22.7 ± 0.6  -40.5 ± 0.6
C/C(BN)=C/O >> C/C(B[NH3+])=C/[O-]  22.6 ± 0.4  21.0 ± 0.4
C/C(BN)=C/O >> CC(BN)C=O  56.9 ± 0.4  -3.1 ± 0.4
C/C(BN)=C/O >> C[C@@H]1B(N)[C@@H]1O  81.1 ± 0.5  29.1 ± 0.4
C=C1COC(C)([SiH2]CC)C1 >> C=C1CO[Si@@H](CC)[C@@H](C)C1  49.9 ± 0.7  -42.4 ± 0.7
C=C1COC(C)([SiH2]CC)C1 >> C=C(C)COC(=C)[SiH2]CC  62.6 ± 0.7  11.2 ± 0.7
C=C1COC(C)([SiH2]CC)C1 >> C=C(CO)C/C(C)=[SiH]\CC  66.4 ± 0.7  27.2 ± 0.7
C=C1COC(C)([SiH2]CC)C1 >> C=C(C)CO/C(C)=[SiH]\CC  71.2 ± 0.7  36.5 ± 0.7
C=C1COC(C)([SiH2]CC)C1 >> CC[Si@@H]1[C@]2(C)CO[C@@]1(C)C2  78.1 ± 0.7  0.6 ± 0.7
C=C1COC(C)([SiH2]CC)C1 >> C=C(C=O)CC(C)[SiH2]CC  82.2 ± 2.1  -5.5 ± 0.7
C[SiH2]N1C=C1SC >> C[SiH2]/N=C\[C]SC  3.0 ± 0.5  -17.1 ± 0.5
NCC1OCC1=C=NN >> N/C=C\C(=C=NN)CO  65.6 ± 0.6  -20.4 ± 0.6
NCC1OCC1=C=NN >> NNC1=C2COC2CN1  71.4 ± 0.6  -5.7 ± 0.6
C[C@@H]1CCC=C[C@]1(C)N=S >> C=CCC/C=C\C(C)=N\S  36.4 ± 2.1  2.4 ± 2.1
C[C@@H]1CCC=C[C@]1(C)N=S >> C[C@@]12CC[C@H]3C[C@]1(C)N2S3  80.8 ± 2.2  -22.9 ± 2.1
CC(C)(CO)CC1(C)CN1 >> C/N=C(\C)CC(C)(C)CO  70.7 ± 0.7  -13.4 ± 0.7
CC(C)(CO)CC1(C)CN1 >> C=C(CN)CC(C)(C)CO  86.3 ± 0.7  -5.4 ± 0.7
CC(C)(CO)CC1(C)CN1 >> C.CC(C)(CO)CC1=NC1  99.3 ± 2.1  25.6 ± 0.7
BC(=C=O)C1(C)OCS1 >> BC(=C=O)C(C)=O.C=S  29.8 ± 0.7  2.3 ± 0.7
BC(=C=O)C1(C)OCS1 >> BC1=C(C)SCOC1=O  34.0 ± 0.7  -24.8 ± 0.7
BC(=C=O)C1(C)OCS1 >> BC(=C=O)C(C)=S.C=O  36.9 ± 0.6  8.6 ± 0.7
BC(=C=O)C1(C)OCS1 >> B/C(C=O)=C(\C)OC=S  47.0 ± 0.6  3.8 ± 0.7